Computed reactant, transition state and product (gas phase, electronic energies; machine-learned potential, ±3 kJ/mol)

O=c1c2ssc1=C(F)CC=2 → O=C1C(=S)[C@@H]2C[C@]2(F)C1=S ([3,3] sigmatropic shift)

Reactant (Å):
O 1.8 -0.0 -1.8
C 1.2 -0.2 -0.9
C 0.0 -1.2 -0.6
S 0.7 -2.5 0.3
S 1.9 -0.9 1.5
C 1.2 0.4 0.5
C 0.1 1.0 0.8
F -0.3 1.4 2.0
C -1.0 1.0 -0.3
C -1.2 -0.6 -0.4
H -1.9 1.4 0.1
H -0.7 1.5 -1.2
H -2.0 -1.1 -0.0

Transition state (Å), 10 kJ/mol above it:
O 1.9 -0.0 -1.8
C 1.2 -0.2 -0.9
C 0.0 -1.2 -0.6
S 0.6 -2.7 -0.1
S 2.2 -0.8 1.5
C 1.3 0.3 0.6
C 0.1 0.9 0.9
F -0.2 1.3 2.1
C -1.0 1.0 -0.1
C -1.1 -0.5 -0.3
H -1.9 1.4 0.3
H -0.7 1.5 -1.1
H -2.0 -1.0 0.1

Product (Å), at -128 kJ/mol:
O 2.3 -0.8 -1.3
C 1.3 -0.6 -0.6
C -0.0 -1.2 -0.7
S -0.3 -2.6 -1.5
S 2.6 0.9 1.4
C 1.3 0.3 0.6
C -0.1 0.5 0.9
F -0.5 0.9 2.2
C -1.0 1.0 -0.2
C -1.0 -0.5 0.1
H -1.9 1.5 0.2
H -0.6 1.4 -1.1
H -1.8 -0.9 0.6

Bond lengths, start to saddle to product (Å; atoms in order): S4–S5 2.31, 2.95, 5.40; C7–C10 2.34, 2.25, 1.53


C=CC([Se]C)C(=O)OC → C=C/C([Se]C)=C(/O)OC ([1,3] hydrogen shift)

Reactant (Å):
C 0.3 1.8 2.4
C 0.5 1.6 1.1
C -0.3 0.7 0.1
Se -1.5 -0.5 1.1
C -2.7 -0.9 -0.4
C 0.5 -0.1 -0.8
O 0.1 -0.4 -2.0
O 1.6 -0.5 -0.3
C 2.4 -1.4 -1.2
H 0.9 2.4 2.9
H -0.6 1.3 2.9
H 1.4 2.0 0.6
H -1.0 1.4 -0.4
H -3.2 0.1 -0.6
H -3.4 -1.6 -0.0
H -2.1 -1.2 -1.2
H 1.8 -2.3 -1.4
H 2.6 -0.9 -2.1
H 3.3 -1.6 -0.6

Transition state (Å), 281 kJ/mol above it:
C -0.3 1.9 2.0
C 0.3 1.4 1.0
C -0.1 0.3 0.1
Se -1.4 -1.0 0.9
C -3.0 -0.3 0.1
C 0.8 -0.5 -0.6
O 0.4 -0.8 -1.8
O 2.1 -0.8 -0.2
C 2.9 -1.4 -1.2
H 0.1 2.8 2.5
H -1.2 1.5 2.4
H 1.2 1.9 0.6
H -0.5 -0.1 -1.3
H -3.1 0.8 0.2
H -3.9 -0.8 0.5
H -3.0 -0.5 -1.0
H 2.5 -2.3 -1.5
H 3.0 -0.7 -2.1
H 3.9 -1.5 -0.7

Product (Å), at 65 kJ/mol:
C -0.3 1.4 2.4
C 0.4 0.8 1.4
C -0.0 -0.2 0.6
Se -1.8 -1.0 0.8
C -2.8 0.4 -0.1
C 0.7 -0.7 -0.4
O 0.4 -1.7 -1.3
O 2.0 -0.3 -0.6
C 2.6 -0.7 -1.8
H 0.2 2.2 3.0
H -1.3 1.0 2.7
H 1.4 1.2 1.2
H -0.5 -1.9 -1.0
H -2.6 1.3 0.4
H -3.8 0.1 -0.0
H -2.5 0.4 -1.2
H 2.8 -1.8 -1.9
H 2.1 -0.3 -2.7
H 3.6 -0.2 -1.8

Bond lengths, start to saddle to product (Å; atoms in order): C3–H13 1.09, 1.56, 2.39; O7–H13 2.53, 1.23, 0.97